Addition: 6 computed examples (gas phase, no zero-point energy; relative to separate molecules; closed-shell steps only; from a machine-learned potential, ±0.8 kcal/mol)

barrier in kcal/mol
CC(=N)c1cccs1.CC(=O)O → C=C(NC(C)(O)O)c1cccs1: 35.2
C=CC=C.CCCC=N → C=C=CCC(N)CCC: 45.7
CC(=N)O.c1ccncc1 → CC(=O)NC1C=CC=NC1: 46.9
CC(=N)OC(F)(F)F.CN=[N+]=[N-] → C=N[N+](=[N-])NC(C)OC(F)(F)F: 63.2
C=COC.N=CCCO → C[OH+][CH-]C/N=C\CCO: 71.6
N=CCCF.c1ccncc1 → FCC/C=N/C1CC=CC=N1: 96.1